Calculated reactions, lowest barriers found (gas phase, electronic energies; products apart; closed-shell steps only; machine-learned potential)

# NSC(F)CC1CC1

| product | barrier (kJ/mol) | reaction energy (kJ/mol) |
|---|---|---|
| F.NS/C=C/C1CC1 | 216 ± 2 | 51 ± 2 |
| FC(=S)CC1CC1.N | 256 ± 2 | 11 ± 2 |
| CC/C=C/C(F)SN | 331 ± 9 | -28 ± 2 |

---

# C#CC1(C(=O)[SiH3])CC1=S

| product | barrier (kJ/mol) | reaction energy (kJ/mol) |
|---|---|---|
| C#C/C(C=C=S)=C(/O)[SiH3] | 98 ± 3 | -61 ± 3 |
| C#CC1=C([SiH3])OSC1=C | 109 ± 9 | -76 ± 3 |
| C#CC(C=C=S)C(=O)[SiH3] | 183 ± 3 | -39 ± 3 |
| C#C/C(=C\C=S)C(=O)[SiH3] | 184 ± 3 | -80 ± 3 |
| C=C=C(C=C=S)C(=O)[SiH3] | 285 ± 3 | -85 ± 3 |

---

# ClC1CCCNC1

| product | barrier (kJ/mol) | reaction energy (kJ/mol) |
|---|---|---|
| C1=CNCCC1.Cl | 253 ± 2 | 66 ± 2 |
| ClC1CCNCC1 | 294 ± 2 | 2 ± 2 |
| C=CCC(Cl)CN | 315 ± 2 | 67 ± 2 |
| C=NCC(Cl)CC | 466 ± 2 | 68 ± 2 |
| C[C@H]1C[C@H](Cl)CN1 | 493 ± 3 | 16 ± 2 |